Computed activation energies (electronic energies, gas phase; relative to separate molecules)

C#CC1CS1.C#N

| product | barrier (kcal/mol) | kind |
|---|---|---|
| N=CC=C=C1CS1 | 35.2 ± 0.5 | addition |
| C1=CCSC=NC=1 | 35.9 ± 0.5 |  |
| C=NC=C=C1CS1 | 45.3 ± 0.5 | addition |
| C1=NC2=CC2CS1 | 53.1 ± 0.5 |  |

---

C#N.C=CCC1CS1

| product | barrier (kcal/mol) | kind |
|---|---|---|
| N=CC/C=C/C1CS1 | 34.5 ± 0.6 | addition |
| C=NC/C=C\C1CS1 | 46.9 ± 0.6 | addition |
| [C-]#[N+][C@@H](C)C[C@@H]1CS1 | 62.0 ± 0.6 | addition |

---

C#N.[SiH3]C1CS1

| product | barrier (kcal/mol) | kind |
|---|---|---|
| C=N[SiH2]C1CS1 | 48.5 ± 0.5 | addition |

---

C#N.Nc1ccc(C2CS2)cc1

| product | barrier (kcal/mol) | kind |
|---|---|---|
| N=C[C@@H]1C=C([C@H]2CS2)C=CC1=N | 39.6 ± 0.8 | addition |
| N[C@]12C=C[C@]([C@@H]3CS3)(C=C1)C=N2 | 41.1 ± 0.9 | [4+2] cycloaddition |
| N#C[C@@H]1C=C(N)CC=C1[C@H]1CS1 | 54.4 ± 0.9 | addition |
| C=N[C@@H]1C=C([C@H]2CS2)C=CC1=N | 56.8 ± 0.8 | addition |
| N=C[C@@H]1C=C([C@H]2CS2)C=C=C1N | 96.8 ± 0.9 | addition |
| N=C[C@@H]1C=C(N)C=C=C1[C@@H]1CS1 | 102.6 ± 0.9 | addition |
| N=C[C@@]1(N)C=C=C([C@@H]2CS2)C=C1 | 103.6 ± 0.9 | addition |

---

C#N.OCCC1CS1

| product | barrier (kcal/mol) | kind |
|---|---|---|
| N=COCCC1CS1 | 54.6 ± 0.6 | addition |

---

C#CCC1CS1.C#N

| product | barrier (kcal/mol) | kind |
|---|---|---|
| N=CC=C=CC1CS1 | 33.7 ± 0.6 | addition |
| C=NC=C=CC1CS1 | 43.7 ± 0.6 | addition |

---

C#N.NC1CS1

| product | barrier (kcal/mol) | kind |
|---|---|---|
| N=CNC1CS1 | 54.7 ± 0.5 | addition |

---

F.Fc1ccc(C2CS2)cc1

| product | barrier (kcal/mol) | kind |
|---|---|---|
| FCC(S)c1ccc(F)cc1 | 51.3 ± 0.8 |  |
| FC1(F)C=CC(C2CS2)=CC1 | 61.6 ± 0.8 | addition |
| FC1=CC[C@@](F)([C@@H]2CS2)C=C1 | 61.8 ± 0.8 | addition |
| FC1=C[C@@H](F)[C@H]([C@H]2CS2)C=C1 | 63.7 ± 0.8 | addition |
| FC1=CC=C([C@@H]2CS2)C[C@H]1F | 65.1 ± 0.8 | addition |
| FC1=CC=C([C@@H]2CS2)C[C@@H]1F | 65.3 ± 0.8 | addition |
| FC1(F)C=CC(C2CS2)C=C1 | 68.9 ± 0.8 | addition |
| F[C@@H]1C=CC([C@H]2CS2)=C[C@H]1F | 70.5 ± 0.8 | addition |

---

F.FC(F)(F)OC1CS1

| product | barrier (kcal/mol) | kind |
|---|---|---|
| FC1CS1.OC(F)(F)F | 45.9 ± 0.7 |  |
| FCC(S)OC(F)(F)F | 50.9 ± 0.6 |  |

---

F.FCC1CS1

| product | barrier (kcal/mol) | kind |
|---|---|---|
| FCC(S)CF | 48.5 ± 0.4 |  |
| FCC(F)CS | 50.6 ± 0.4 |  |

---

F.FC(F)(F)C1CS1

| product | barrier (kcal/mol) | kind |
|---|---|---|
| FCC(S)C(F)(F)F | 52.7 ± 0.6 |  |
| FC(CS)C(F)(F)F | 58.8 ± 0.6 |  |

---

F.OCC1CS1

| product | barrier (kcal/mol) | kind |
|---|---|---|
| OCC(F)CS | 45.5 ± 0.4 |  |
| OCC(S)CF | 53.9 ± 0.4 |  |
| FCC1CS1.O | 64.7 ± 0.4 |  |